Easiest reactions found, calculated (gas phase, electronic energies; products apart; closed-shell steps only; ±0.6 kcal/mol)

reaction, barrier, reaction energy (kcal/mol)
N/C(O)=C(/P)C1CCO1 -> N=C(O)/C(P)=C\CCO | 27 | -12
N/C(O)=C(/P)C1CCO1 -> N=C(O)/C(P)=C/CCO | 28 | -13
COC(C)(O)ON=S -> COC(C)=O.O=NS | 11 | -5
COC(C)(O)ON=S -> C=C(O)OC.O=NS | 33 | 21
COC(C)(O)ON=S -> CC(=O)ON=S.CO | 44 | 10
COC(C)(O)ON=S -> COC(C)=O.ON=S | 48 | -2
CCCOCC/C=N/C -> CCCOC/C=C/NC | 71 | 2
CCCOCC/C=N/C -> CCCOC(C)/C=N/C | 132 | -3